Lowest calculated barriers found (gas phase, electronic energies; products apart; closed-shell steps only; machine-learned potential)

product, barrier, reaction energy (eV)

**CC#COC(C)(C)N(C)O**
C=NC(C)(C)OC#CC.O	2.64 ± 0.03	-0.99 ± 0.03

---

**COC(SC)/C(C)=C(/C)CCl**
C=O.CS/C=C(/C)C(C)CCl	2.23 ± 0.03	0.41 ± 0.03

---

**C=C(COC)C1BN1**
B=[NH+][CH-]C(=C)COC	1.68 ± 0.09	1.65 ± 0.09
COCC1=CNBC1	1.87 ± 0.03	-2.02 ± 0.02
B=NCC(=C)COC	1.95 ± 0.02	-0.79 ± 0.02
C=C(C)C1BN1.C=O	2.15 ± 0.03	0.32 ± 0.02
C=C(COC)C1=[NH+][BH2-]1	2.30 ± 0.02	0.51 ± 0.02

---

**NCC/N=C(\[O-])O**
NCCNC(=O)[O-]	1.26 ± 0.02	-0.47 ± 0.02
N[CH-]CNC(=O)O	2.61 ± 0.02	2.01 ± 0.02